Calculated reactions, lowest barriers found (gas phase, electronic energies; reactants and products apart; from a machine-learned potential)

**O=C=C=C1C=COC1**

| product | barrier (kcal/mol) | reaction energy (kcal/mol) |
|---|---|---|
| O=C=C1C/C1=C\C=O | 39.6 ± 0.3 | 17.9 ± 0.3 |
| O=C=Cc1ccoc1 | 61.7 ± 0.3 | -21.5 ± 0.3 |
| O=C=C=C1C[C]OC1 | 75.3 ± 0.3 | 51.2 ± 0.3 |
| OC#CC1=C=COC1 | 94.8 ± 0.3 | 73.0 ± 0.3 |


**C1=COPC=C1.CSCC(C)=N**

| product | barrier (kcal/mol) | reaction energy (kcal/mol) |
|---|---|---|
| CSC[C@@]1(C)N[C@H]2C=C[C@@H]1PO2 | 25.3 ± 0.9 | -18.8 ± 0.9 |
| CSC[C@@](C)(N)[C@H]1C=COP=C1 | 27.5 ± 0.8 | -18.5 ± 0.8 |
| CSC[C@@]1(C)N[C@H]2C=C[C@@H]1OP2 | 34.6 ± 0.9 | -16.4 ± 0.9 |
| C=C(CSC)NC1CC=COP1 | 39.9 ± 0.9 | -8.2 ± 0.8 |


**CP1CC(=O)C1(O)F**

| product | barrier (kcal/mol) | reaction energy (kcal/mol) |
|---|---|---|
| CP1CC(=O)C1=O.F | 46.1 ± 0.6 | 10.2 ± 0.6 |
| CPCC(=O)C(=O)F | 46.2 ± 0.6 | -10.2 ± 0.6 |
| C=PC(O)(F)C(=C)O | 51.2 ± 0.6 | 22.1 ± 0.6 |
| C=PC.O=C=C(O)F | 63.6 ± 0.6 | 61.3 ± 0.6 |
| CP1C=C(O)C1(O)F | 73.2 ± 0.6 | 10.6 ± 0.6 |


**CNC/C=C(/C)NC**

| product | barrier (kcal/mol) | reaction energy (kcal/mol) |
|---|---|---|
| C=C/C(C)=N/C.CN | 34.4 ± 0.6 | 15.1 ± 0.6 |
| C=CC(C)NC.C=N | 62.4 ± 0.6 | 23.6 ± 0.6 |
| [CH2-]/C(=C/CNC)[NH2+]C | 74.7 ± 0.6 | 52.9 ± 0.6 |
| C/N=C(\C)CCNC | 79.7 ± 0.6 | -1.9 ± 0.6 |
| CN[C@@H](C)[C@H]1CN1C | 92.7 ± 0.6 | 13.7 ± 0.6 |


**OC[SiH](O)O**

| product | barrier (kcal/mol) | reaction energy (kcal/mol) |
|---|---|---|
| [O-][SiH]([OH2+])CO | 54.3 ± 0.3 | 45.6 ± 0.3 |
| O[Si]1(O)CO1.[H][H] | 56.7 ± 0.4 | 19.5 ± 0.4 |
| C[Si](O)(O)O | 59.5 ± 0.4 | -56.9 ± 0.3 |
| O=[Si](O)CO.[H][H] | 61.4 ± 0.4 | 42.6 ± 0.4 |
| C=O.O[Si-]=[OH+].[H][H] | 70.2 ± 0.4 | 58.8 ± 0.3 |
| O=C[SiH](O)O.[H][H] | 94.8 ± 0.4 | 30.6 ± 0.3 |


**C/C=N/[C@@](F)(C(C)=O)[C@H](C)O**

| product | barrier (kcal/mol) | reaction energy (kcal/mol) |
|---|---|---|
| C/C=N/C(F)=C(\C)O.CC=O | 39.7 ± 0.8 | 22.7 ± 0.8 |
| C/C=N/[C@]1(F)[C@H](C)O[C@@]1(C)O | 51.3 ± 0.8 | 8.9 ± 0.8 |
| CC/N=C(/F)C(C)=O.CC=O | 52.1 ± 0.8 | 18.5 ± 0.8 |
| CC(=O)[C@]1(F)N[C@@H](C)O[C@H]1C | 54.7 ± 0.8 | -9.4 ± 0.8 |
| C/C(O)=C(\F)C(C)O.CC#N | 54.8 ± 0.8 | 15.1 ± 0.8 |
| C=CC(F)(/N=C/C)C(C)=O.O | 74.8 ± 0.8 | 17.6 ± 0.8 |


**CC/C(C)=C(\N)NCNC**

| product | barrier (kcal/mol) | reaction energy (kcal/mol) |
|---|---|---|
| CC/C(C)=C(\[NH-])[NH2+]CNC | 52.6 ± 0.7 | 39.0 ± 0.7 |
| C=N/C(N)=C(\C)CC.CN | 52.7 ± 0.7 | 19.4 ± 0.7 |
| CCC(C)/C(N)=N/CNC | 57.2 ± 0.7 | -10.5 ± 0.7 |
| CCC(C)=C=NCNC.N | 62.5 ± 0.7 | 24.0 ± 0.7 |
| CCC(C)(CNC)C(=N)N | 65.5 ± 0.7 | -15.0 ± 0.7 |
| C.C=C(C)C(=N)NCNC | 66.3 ± 0.7 | 7.8 ± 0.7 |


**O=C[BH-]1CC[OH+]1**

| product | barrier (kcal/mol) | reaction energy (kcal/mol) |
|---|---|---|
| C=C.O=CBO | 17.1 ± 0.4 | -17.1 ± 0.4 |
| OC1BCCO1 | 19.2 ± 0.4 | -5.3 ± 0.4 |
| B1CCO1.[C-]#[O+].[H][H] | 27.5 ± 0.4 | -1.9 ± 0.4 |
| O=CB1CCO1.[H][H] | 36.9 ± 0.4 | -1.9 ± 0.4 |